Calculated reaction energies (gas phase, no zero-point energy; relative to separate molecules; from a machine-learned potential, ±0.6 kcal/mol)

Start: C#CC(C)(C)C.CS
* C=C(SC)C(C)(C)C, ΔE -36.2 kcal/mol  (addition)
* CS/C=C/C(C)(C)C, ΔE -35.2 kcal/mol  (addition)
* C/C=C(\S)C(C)(C)C, ΔE -37.6 kcal/mol
* C=C(CS)C(C)(C)C, ΔE -34.0 kcal/mol  (addition)